Computed reactions and barriers (gas phase, no zero-point energy; relative to separate molecules)

reactant: C=C/[CH:1]=[CH:2]/c1ccc(N)cc1.[O+](=[O:3])[O-:4]
product: C=C[C@@H:1]1[C@@H:2](c2ccc(N)cc2)[O:3]O[O:4]1
bonds: formed C1–O4, C2–O3
reaction energy: -211 ± 4 kJ/mol
barrier: 3 ± 4 kJ/mol

reactant: Nc1ccc(/C=C/[CH:2]=[CH2:1])cc1.[O+](=[O:3])[O-:4]
product: Nc1ccc(/C=C/[CH:2]2[CH2:1][O:3]O[O:4]2)cc1
bonds: formed C1–O3, C2–O4
reaction energy: -218 ± 4 kJ/mol
barrier: 11 ± 4 kJ/mol

reactant: C=C/C=C/[c:1]1ccc(N)c[cH:2]1.[O+](=[O:3])[O-:4]
product: C=C/C=C/[C@@:1]12C=CC(N)=C[C@@H:2]1[O:3]O[O:4]2
bonds: formed C1–O4, C2–O3
reaction energy: -92 ± 4 kJ/mol
barrier: 41 ± 4 kJ/mol

reactant: C=C/C=C/c1ccc(N)c[cH:1]1.[O+](=[O:2])[O-:3]
product: C=C/C=C/c1ccc(N)c[c:1]1[O:2]O[OH:3]
bonds: broken C1–H4; formed C1–O2, H4–O3
reaction energy: -186 ± 4 kJ/mol
barrier: 136 ± 9 kJ/mol

reactant: O=C/C=C\[CH:2]=[CH2:1].[O+](=[O:3])[O-:4]
product: O=C/C=C\[CH:2]1[CH2:1][O:3]O[O:4]1
bonds: formed C1–O3, C2–O4
reaction energy: -217 ± 3 kJ/mol
barrier: 18 ± 3 kJ/mol

reactant: C=C(C)/C=C/[CH:1]=[CH2:2].[O+](=[O:3])[O-:4]
product: C=C(C)/C=C/[CH:1]1[CH2:2][O:4]O[O:3]1
bonds: formed C1–O3, C2–O4
reaction energy: -217 ± 2 kJ/mol
barrier: 13 ± 2 kJ/mol

reactant: C=C/C=C/[C:1](C)=[CH2:2].[O+](=[O:3])[O-:4]
product: C=C/C=C/[C:1]1(C)[CH2:2][O:4]O[O:3]1
bonds: formed C1–O3, C2–O4
reaction energy: -219 ± 2 kJ/mol
barrier: 15 ± 2 kJ/mol

reactant: C=C/[CH:2]=[CH:1]/C(=C)C.[O+](=[O:3])[O-:4]
product: C=C[C@H:2]1[C@H:1](C(=C)C)[O:4]O[O:3]1
bonds: formed C1–O4, C2–O3
reaction energy: -205 ± 2 kJ/mol
barrier: 16 ± 2 kJ/mol

reactant: C=C/[CH:2]=[CH:1]/OC(F)(F)F.[O+](=[O:3])[O-:4]
product: C=C[C@@H:2]1[C@@H:1](OC(F)(F)F)[O:3]O[O:4]1
bonds: formed C1–O3, C2–O4
reaction energy: -237 ± 4 kJ/mol
barrier: 17 ± 4 kJ/mol

reactant: FC(F)(F)O/C=C/[CH:1]=[CH2:2].[O+](=[O:3])[O-:4]
product: FC(F)(F)O/C=C/[CH:1]1[CH2:2][O:4]O[O:3]1
bonds: formed C1–O3, C2–O4
reaction energy: -216 ± 4 kJ/mol
barrier: 19 ± 4 kJ/mol

reactant: C=[CH:1]/C=C/OC(F)(F)F.[O+](=[O:2])[O-:3]
product: C=[C:1](/C=C/OC(F)(F)F)[O:2]O[OH:3]
bonds: broken C1–H4; formed C1–O2, H4–O3
reaction energy: -192 ± 4 kJ/mol
barrier: 129 ± 9 kJ/mol